Easiest reactions found, calculated (electronic energies, gas phase; relative to separate molecules; products apart, ions in contact; closed-shell steps only; from a machine-learned potential)

# C=C1OC1C#CP(N)NC
→ C=C([O-])C=C=C=P(N)=[NH+]C: Ea = 21 ± 2 kcal/mol, energy change 8 ± 2 kcal/mol  (ring opening)
→ C=C1OC1=C=[C-]P(N)[NH2+]C: Ea = 52 ± 1 kcal/mol, energy change 48 ± 1 kcal/mol  ([1,5] hydrogen shift)
→ C#CC1OC1=C.C/N=P\N: Ea = 57 ± 1 kcal/mol, energy change 25 ± 1 kcal/mol
→ C#CC1OC1=C.C/N=P/N: Ea = 61 ± 1 kcal/mol, energy change 25 ± 1 kcal/mol
→ C=CC(=O)C#CP(N)NC: Ea = 65 ± 1 kcal/mol, energy change -31 ± 1 kcal/mol
→ C=C1OC1/C=C1/NP1NC: Ea = 82 ± 1 kcal/mol, energy change 2 ± 1 kcal/mol
# C=C=C(C#CC)OCBr
→ CC#CC#CC.O=CBr: Ea = 44 ± 1 kcal/mol, energy change -6 ± 1 kcal/mol
→ C=C=C=C=CC.O=CBr: Ea = 50 ± 1 kcal/mol, energy change 6 ± 1 kcal/mol
→ C=C=C1C(C)=C1OCBr: Ea = 54 ± 1 kcal/mol, energy change 22 ± 1 kcal/mol
→ C=C=C=C(C=C)OCBr: Ea = 63 ± 1 kcal/mol, energy change -9 ± 1 kcal/mol  ([1,5] hydrogen shift)
→ C=CC1=C(OCBr)C1=C: Ea = 77 ± 1 kcal/mol, energy change 8 ± 1 kcal/mol
# O=C(/C=C\O)CO
→ O=C/C=C(\O)CO: Ea = 6 ± 1 kcal/mol, energy change 4 ± 1 kcal/mol  ([1,5] hydrogen shift)
→ O=C1COC(O)C1: Ea = 72 ± 1 kcal/mol, energy change -1 ± 1 kcal/mol
→ O=CC(=O)CCO: Ea = 84 ± 2 kcal/mol, energy change 9 ± 1 kcal/mol
→ C=O.O=C/C=C\O: Ea = 115 ± 1 kcal/mol, energy change 35 ± 1 kcal/mol  (loss of formaldehyde)
# C=CC(=O)CC(C)=O.CN(C)C
→ CC(=O)C/C(O)=C/CCN(C)C: Ea = 57 ± 1 kcal/mol, energy change -19 ± 1 kcal/mol  (addition)
→ C=CC(=O)CC(C)(O)CN(C)C: Ea = 74 ± 1 kcal/mol, energy change -13 ± 1 kcal/mol  (addition)
→ C=C(C)[O-].C=CC1(O)C[N+]1(C)C: Ea = 96 ± 1 kcal/mol, energy change 71 ± 1 kcal/mol
# CC(=O)NC(O)(C#N)CCN
→ C/C([O-])=N/C(O)(C#N)CC[NH3+]: Ea = 51 ± 1 kcal/mol, energy change 41 ± 1 kcal/mol
→ C=C1NC(O)(CCN)C(=N)O1: Ea = 90 ± 1 kcal/mol, energy change 18 ± 1 kcal/mol
→ CC(=O)N1C(=N)C1(O)CCN: Ea = 90 ± 1 kcal/mol, energy change 36 ± 1 kcal/mol
# C=CC(=O)CCC.O
→ CCC/C(O)=C/CO: Ea = 26 ± 1 kcal/mol, energy change -4 ± 1 kcal/mol  (addition)
→ CCCC(=O)CCO: Ea = 49 ± 1 kcal/mol, energy change -14 ± 1 kcal/mol  (addition)
→ CCCC(=O)C(C)O: Ea = 59 ± 1 kcal/mol, energy change -16 ± 1 kcal/mol  (addition)
→ C=C.CCCC(=O)O: Ea = 71 ± 1 kcal/mol, energy change -7 ± 1 kcal/mol
# C=CC(=O)C[SiH3].P
→ O/C(=C\CP)C[SiH3]: Ea = 36 ± 1 kcal/mol, energy change -14 ± 1 kcal/mol  (addition)
→ O=C(C[SiH3])CCP: Ea = 38 ± 1 kcal/mol, energy change -25 ± 1 kcal/mol  (addition)
# CNCC/C(C)=C(/C)O
→ CNCCC(C)C(C)=O: Ea = 61 ± 1 kcal/mol, energy change -13 ± 1 kcal/mol  ([1,3] hydrogen shift)
→ C=C/C(C)=C(/C)O.CN: Ea = 64 ± 1 kcal/mol, energy change 15 ± 1 kcal/mol  (loss of methylamine)
→ [CH2-]/C(O)=C(\C)CC[NH2+]C: Ea = 74 ± 1 kcal/mol, energy change 65 ± 1 kcal/mol
→ C.CNCCC(C)=C=O: Ea = 94 ± 1 kcal/mol, energy change 15 ± 1 kcal/mol  (loss of methane)